Lowest calculated barriers found (electronic energies, gas phase; closed-shell steps only)

**C=C=C(ON)C(C)(C)C1NO1**
  C=C=C(ON)C(C)(C)NC=O   Ea = 41.8 ± 2.2 kcal/mol, ΔE = -61.6 ± 0.8 kcal/mol
  C=C=C(ON)C(C)(C)/C=[NH+]/[O-]   Ea = 41.9 ± 0.8 kcal/mol, ΔE = -5.0 ± 0.8 kcal/mol